Calculated reactions (gas phase, electronic energies; closed-shell steps only; from a machine-learned potential)

C=C1CC(CN(C)O)CO1
1. C=C1CC(/C=N\C)CO1.O; Ea = 265 ± 3 kJ/mol
2. C=CCC(C=O)CN(C)O; Ea = 434 ± 9 kJ/mol
3. C=C1CC(C)CO1.CN=O; Ea = 446 ± 3 kJ/mol
C=C(C)C1(Cl)C[BH-]2N[S+]2P1C
1. C=C(C)C1=C[BH-]2N[S+]2P1C.Cl; Ea = 141 ± 3 kJ/mol
2. C=PSNBCC(Cl)=C(C)C; Ea = 216 ± 3 kJ/mol
CC(=O)[C@H]1N[C@@H]1[SiH3]
1. CC(=O)[C@H]1[NH2+][C@@H]1[SiH2-]; Ea = 230 ± 2 kJ/mol
2. C/C(O)=C/N=C/[SiH3]; Ea = 238 ± 2 kJ/mol
3. C=C(O)[C@H]1N[C@@H]1[SiH3]; Ea = 289 ± 2 kJ/mol
4. C/C(O)=C1\NC1[SiH3]; Ea = 297 ± 2 kJ/mol
5. CC(=O)C1C[SiH2]N1; Ea = 337 ± 2 kJ/mol
C[C@H]1C[C@@H](S)[C@H]1[C@H](O)Br
1. Br.C[C@H]1C[C@@H](S)[C@H]1C=O; Ea = 125 ± 3 kJ/mol
2. C[C@H]1C[C@@H](S)[C@@H](Br)[C@H]1O; Ea = 204 ± 3 kJ/mol
3. C[C@H]1C[C@@H](S)[C@H](O)[C@H]1Br; Ea = 222 ± 3 kJ/mol
4. CC(C)[C@@H](C=S)[C@H](O)Br; Ea = 281 ± 3 kJ/mol
5. C[C@@H](CC=S)C[C@H](O)Br; Ea = 299 ± 3 kJ/mol